[1,2] hydrogen shift, calculated (gas phase, no zero-point energy; closed-shell steps only)

(barrier, reaction energy; kcal/mol)
CCC(/C(C)=N\N)C(C)C>>CCC(/C(C)=[NH+]\[NH-])C(C)C  70 ± 1  21 ± 1
C=N[C@H]1[C@H](BC)[C@@]12N=NC=C2O>>C=N[C@H]1[C@H](BC)[C@@]12N=[NH+][C-]=C2O  94 ± 1  38 ± 1
C=NC[C@H]1CO[C@@H](CCCl)O1>>[CH]NC[C@H]1CO[C@@H](CCCl)O1  83 ± 1  37 ± 1
C/C=N/C(C=N)=N\C>>C=[NH+][C-](C=N)/N=C/C  73 ± 1  19 ± 1
C[C@H](S)S[C@H]1CS1>>CC(S)SC1[CH-][SH+]1  73 ± 1  62 ± 1
CC#Cc1n[nH]c(=O)o1>>CC#Cc1[nH+]nc([O-])o1  65 ± 1  16 ± 1
CC1(C)N=CCC1F>>CC1(C)N[C]CC1F  81 ± 1  34 ± 1
C/N=N/[C@H](C)/N=N/[C@H](C)N>>C[N-]NC(C)=[N+]=NC(C)N  70 ± 1  17 ± 1
C=C1NCC(OC)=C2PN12>>C=C1NCC(OC)=C2[P-][NH+]12  48 ± 1  16 ± 1
C=C(C)SC(C)NO>>C=C(C)SC(C)[NH2+][O-]  52 ± 1  17 ± 1
CO/C([O-])=C/c1ccc(F)cc1>>[CH2-][OH+]/C([O-])=C/c1ccc(F)cc1  84 ± 1  71 ± 1
CC[SiH](CCO)N=O>>CC/[Si](CCO)=[NH+]\[O-]  42 ± 2  3 ± 2